Calculated relative energies of isomers, kJ/mol (electronic energies, gas phase; best shapes found; ±3 kJ/mol)

| isomer | energy |
|---|---|
| OCC1(O)CCNC1 | 0 |
| CCNCC(=O)CO | 15 |
| CNCCC(=O)CO | 17 |

| isomer | energy |
|---|---|
| C=C[Si](C)(CCF)OC(=C)C | 0 |
| CC1=C[Si](C)(CCF)CCO1 | 36 |
| C=C[Si](C)(CCF)CC(C)=O | 40 |
| CC1=C[Si@](C)(CCF)[C@H](C)O1 | 48 |
| C=C1C[Si](C)(CCF)CCO1 | 69 |
| C=C[Si](C)(/C=C(/C)O)CCF | 86 |

| isomer | energy |
|---|---|
| COC([O-])(COC(C)=O)COC(C)=O | 0 |
| C=C([O-])OCC(O)(COC(C)=O)OC | 43 |
| COC(O)([CH-]OC(C)=O)COC(C)=O | 134 |